Lowest calculated barriers found (gas phase, no zero-point energy; products apart; from a machine-learned potential)

Start: CC(F)N(S)CN=N
→ CC(F)N([S-])CN=[NH2+]: ΔE = 16.2 ± 0.6 kcal/mol   activation energy 21.2 ± 0.6 kcal/mol  ([1,5] hydrogen shift)
→ CC(F)N([S-])C[NH+]=N: ΔE = 25.4 ± 2.1 kcal/mol   activation energy 36.6 ± 2.1 kcal/mol  ([1,4] hydrogen shift)
→ CC(F)N(S)/C=N/N: ΔE = -6.7 ± 0.6 kcal/mol   activation energy 63.7 ± 0.6 kcal/mol  ([1,3] hydrogen shift)

---

Start: CO[C@]1(C)C(F)=CC[C@@H]1P
→ C=O.CC1=C(F)CCC1P: ΔE = 8.7 ± 0.7 kcal/mol   activation energy 46.4 ± 0.7 kcal/mol  (loss of formaldehyde)
→ CO[C@]1(C)[C@@H](F)[C@H]2C[C@@H]1P2: ΔE = 0.0 ± 0.7 kcal/mol   activation energy 57.9 ± 2.1 kcal/mol
→ CC1=C(F)C=CC1P.CO: ΔE = 11.1 ± 0.7 kcal/mol   activation energy 60.9 ± 0.7 kcal/mol  (loss of methanol)
→ C.COC1=C(F)C=CC1P: ΔE = 17.8 ± 0.7 kcal/mol   activation energy 76.8 ± 0.7 kcal/mol  (loss of methane)